Isomers, calculated energies in kcal/mol (gas phase, no zero-point energy; best shapes found; from a machine-learned potential, ±0.5 kcal/mol)

CC[C@@]1(N(C)C)CCO[C@H]1O < CCC(C=O)(CCO)N(C)C < [CH2-][NH+](C)C(C=O)(CC)CCO
0.0, 8.0, 67.5

---

CC1CC(=O)C=N1 < C=C/N=C\C(C)=O < C=C(C)/N=C\C=O < C/C=C/N=C\C=O < C=CC/N=C/C=O < C=CC/N=C\C=O < C=CCNC=C=O < CC1CN1C=C=O
0.0, 23.5, 25.7, 27.0, 28.3, 34.0, 39.1, 46.9